Lowest calculated barriers found (gas phase, electronic energies; closed-shell steps only; machine-learned potential)

Reactions of FCC1=CSNSC1
  NSC/C(C=S)=C\F   reaction energy 4.6 ± 0.6 kcal/mol, barrier 55.0 ± 0.6 kcal/mol
  NS/C=C(\C=S)CF   reaction energy 4.7 ± 0.6 kcal/mol, barrier 55.8 ± 2.1 kcal/mol
  FC[C@@]12C[C@@H]1SNS2   reaction energy 9.5 ± 0.6 kcal/mol, barrier 56.2 ± 0.7 kcal/mol
  N=[S+][CH-]/C(=C\S)CF   reaction energy 24.3 ± 0.6 kcal/mol, barrier 58.1 ± 0.6 kcal/mol


Reactions of CC(N)C1=NC=N/C(=N\N)C1
  N/N=C1/C[C@@]2(C[C@H]2N)NC=N1   reaction energy 6.0 ± 0.8 kcal/mol, barrier 84.4 ± 0.8 kcal/mol